Lowest calculated barriers found (gas phase, no zero-point energy; closed-shell steps only; machine-learned potential, ±0.7 kcal/mol)

C[C@H]1O[C@]1(C)C(=C=S)N=O

| product | barrier (kcal/mol) | reaction energy (kcal/mol) | kind |
|---|---|---|---|
| CC(=O)/C(C)=C(\C=S)N=O | 39.9 | -20.6 |  |


CS(=O)CC(=O)C(=O)Cc1ccco1

| product | barrier (kcal/mol) | reaction energy (kcal/mol) | kind |
|---|---|---|---|
| [CH2-][S+]1CC(=O)C(O)(Cc2ccco2)O1 | 41.9 | 19.1 |  |
| C[S+](O)/C=C(\[O-])C(=O)Cc1ccco1 | 42.0 | 16.3 | [1,3] hydrogen shift |
| C[S+]1C=C([O-])C(O)(Cc2ccco2)O1 | 46.2 | 17.9 |  |
| [CH2-][S+](O)CC(=O)C(=O)Cc1ccco1 | 52.7 | 28.6 | [1,3] hydrogen shift |
| CS(=O)CC(=O)C(=O)/C=C\C=C/C=O | 65.4 | 16.8 |  |


O=CCC(=O)C(=O)CCl

| product | barrier (kcal/mol) | reaction energy (kcal/mol) | kind |
|---|---|---|---|
| O=C1C=COC1(O)CCl | 42.4 | -6.4 |  |
| O=C1CC(O)O/C1=C\Cl | 47.6 | -3.3 |  |
| O=C1CC(O)O/C1=C/Cl | 48.2 | 0.5 |  |
| O=C(/C=C/O)C(=O)CCl | 60.7 | 1.6 | [1,3] hydrogen shift |
| O=C/C=C(\O)C(=O)CCl | 64.5 | -0.7 | [1,3] hydrogen shift |
| O=C/C=C(/O)C(=O)CCl | 65.1 | 3.8 | [1,3] hydrogen shift |
| O=CCC(=O)/C(O)=C/Cl | 78.3 | 1.2 | [1,3] hydrogen shift |
| O=C1C[C@H](O)[C@@H](Cl)C1=O | 85.2 | -5.4 |  |


Cc1ccc(CC(=O)C(=O)CN)cc1

| product | barrier (kcal/mol) | reaction energy (kcal/mol) | kind |
|---|---|---|---|
| Cc1ccc(C(C=O)C(=O)CN)cc1 | 63.1 | 3.7 |  |
| CC1=C[C@H]2OC(C(=O)CN)=C[C@@H]2C=C1 | 86.7 | 41.3 |  |